Calculated reaction energies (gas phase, no zero-point energy; relative to separate molecules; ±2 kcal/mol)

reactant: C#C/N=C(/C)F.C[Si](N)(O)N=O
product: C=C=N[C@@](C)(F)O[Si@@](C)(N)N=O
reaction energy: -25.9 kcal/mol

reactant: C#C/N=C(/C)F.C[Si](N)(O)N=O
product: C[C@@H](F)N=C=CO[Si@](C)(N)N=O
reaction energy: -9.0 kcal/mol